Isomers, calculated energies in kJ/mol (gas phase, no zero-point energy; best shapes found; machine-learned potential)

| isomer | energy |
|---|---|
| CC(C)CC(=O)C(O)ON=O | 0 |
| CC(C)CC(=O)C(O)[N+](=O)[O-] | 10 ± 3 |
| CC(C)CC(=O)/C(O)=[N+](/[O-])O | 30 ± 3 |
| CC(C)CC(=O)O/[N+]([O-])=C\O | 62 ± 3 |

| isomer | energy |
|---|---|
| CC(=C=CCl)C(F)F | 0 |
| C#CC(C)(Cl)C(F)F | 10 ± 2 |
| C[C@]1(F)/C(=C/Cl)[C@@H]1F | 68 ± 2 |
| CC1(C(F)F)C=C1Cl | 75 ± 2 |

| isomer | energy |
|---|---|
| NC(=O)[C@H]1O[C@@H](O)CC1=O | 0 |
| NC(=O)C(O)C(=O)CC=O | 18 ± 3 |
| NC(=O)C(O)/C(O)=C/C=O | 20 ± 3 |
| NC1=C(O)C(=O)CC(O)O1 | 42 ± 3 |
| N/C(O)=C(\O)C(=O)CC=O | 62 ± 3 |
| N=C(O)C(O)C(=O)CC=O | 84 ± 3 |

| isomer | energy |
|---|---|
| CC(=O)C(O)CO | 0 |
| C/C(O)=C(\O)CO | 59 ± 1 |
| C=C(O)C(O)CO | 63 ± 1 |
| C[C@]1(O)OC[C@H]1O | 65 ± 1 |
| C[C@]1(O)O[C@H]1CO | 92 ± 1 |
| C[C@]1(O)O[C@@H]1CO | 92 ± 1 |

| isomer | energy |
|---|---|
| N=C1CC=CC(=O)C1O | 0 |
| N#CC1OCCCC1=O | 26 ± 3 |
| C/C=C\C(=O)C(O)C#N | 53 ± 3 |
| C=CCC(=O)C(O)C#N | 65 ± 3 |
| N#C[C@H](O)[C@H]1C=CCO1 | 73 ± 3 |
| C=C/C=C(/O)C(O)C#N | 100 ± 3 |

| isomer | energy |
|---|---|
| C=CC(=O)CCl | 0 |
| ClCC1=CCO1 | 109 ± 2 |
| OCC=C=CCl | 119 ± 2 |
| Cl[C@]12C[C@H]1CO2 | 151 ± 2 |

| isomer | energy |
|---|---|
| CSCC(=S)S | 0 |
| CSC=C(S)S | 32 ± 2 |
| SC1(S)CSC1 | 34 ± 2 |
| C[SH+]CC(=S)[S-] | 139 ± 2 |

| isomer | energy |
|---|---|
| C=C(C(=O)[SiH3])C(=O)/C=C\C | 0 |
| C=C/C=C(\O)C(=C)C(=O)[SiH3] | 36 ± 3 |
| C=CC1CC(C(=O)[SiH3])=C1O | 46 ± 3 |
| C=C/C=C(\O)C1(C)[SiH2]C1=O | 113 ± 3 |
| C/C=C\C1(O)C=C1C(=O)[SiH3] | 192 ± 3 |

| isomer | energy |
|---|---|
| CC1C=NN=C1 | 0 |
| CC1=CN=NC1 | 5 ± 2 |
| CC1C=CN=N1 | 11 ± 2 |
| CC1[C]NN=C1 | 114 ± 2 |

| isomer | energy |
|---|---|
| CC1CC(=O)OCO1 | 0 |
| CC(CC=O)OC=O | 16 ± 1 |
| C[C@H]1C=CO[C@@H](O)O1 | 63 ± 2 |